[R]CC=C=O with hydroxyborane (addition): computed barriers for 6 substituents R (electronic energies, gas phase; relative to separate molecules; lowest routes found; ±2 kJ/mol)

R = acetoxy: BO.CC(=O)OCC=C=O → CC(=O)OC/C=C\OBO

barrier, reaction energy (kJ/mol)
R = silyl, 66, -241
R = H, 67, -233
R = mercapto, 67, -236
R = isopropenyl, 68, -234
R = acetoxy, 82, -225
R = dihydroxyboryl, 84, -230